Calculated barriers (gas phase, no zero-point energy; relative to separate molecules; closed-shell steps only; machine-learned potential)

NOP(N)O/C=C\O

| product | barrier (kJ/mol) | kind |
|---|---|---|
| N=PON.O=CCO | 208 ± 2 |  |
| NP1OCC(O)NO1 | 271 ± 2 |  |

C/C(Cl)=C/CF.C=CC#CCF

| product | barrier (kJ/mol) | kind |
|---|---|---|
| C=C=C=C(CF)C(C)(Cl)CCF | 166 ± 4 | addition |

C=C=NOPCCl

| product | barrier (kJ/mol) | kind |
|---|---|---|
| CC#N.O=PCCl | 32 ± 2 |  |
| N#CCOPCCl | 35 ± 2 | [1,3] shift of a group |

C=C1C=NC1=O.NOCPN

| product | barrier (kJ/mol) | kind |
|---|---|---|
| C=C1CN(P(N)CON)C1=O | 114 ± 3 | addition |
| CC1=CN=C1[O-].NOCP=[NH2+] | 119 ± 9 | hydrogen transfer between molecules |
| C=C(C=N)C(=O)NPCON | 138 ± 3 |  |
| NOCPNCC1=CN=C1O | 160 ± 3 | addition |
| C=C(C=O)/C=N\P(N)CON | 188 ± 3 |  |

C=C(Cl)C(C)Br.[SiH3]C/N=C/Br

| product | barrier (kJ/mol) | kind |
|---|---|---|
| C[C@@H](Br)[C@H](Cl)C[C@H](Br)/N=C/[SiH3] | 134 ± 3 | addition |
| C/C(Br)=C(\Cl)CC(Br)NC[SiH3] | 153 ± 3 | addition |
| C[C@@H](Br)[C@H](Cl)C[SiH2]C/N=C/Br | 242 ± 3 | addition |

N/N=C1/[C@H]2OCC[C@@H]12

| product | barrier (kJ/mol) | kind |
|---|---|---|
| N=N[C]C1CCCO1 | 228 ± 2 |  |

CC(C)=C(C)PO

| product | barrier (kJ/mol) | kind |
|---|---|---|
| C/C(=P\O)C(C)C | 201 ± 2 | [1,3] hydrogen shift |
| CC(C)C1(C)OP1 | 273 ± 2 |  |
| C/C(=P/O)C(C)C | 279 ± 2 | [1,3] hydrogen shift |
| CC(=P)C(C)(C)O | 281 ± 2 | [1,3] shift of a group |
| C.CC(C)=C=PO | 404 ± 9 | loss of methane |

BO[C@@H](Br)O[C@@H](N=C)[C@@H](C)O

| product | barrier (kJ/mol) | kind |
|---|---|---|
| BOC(=O)Br.C/N=C/C(C)O | 174 ± 3 |  |
| BOC(Br)O/C=N/C.CC=O | 219 ± 3 | loss of acetaldehyde |
| BO[C@@H](Br)O[C@H](C=C)N=C.O | 321 ± 3 | loss of water |
| BOC(Br)OCN=C.CC=O | 410 ± 3 | loss of acetaldehyde |